Computed reactions and their energies (electronic energies, gas phase; products apart; closed-shell steps only; ±0.6 kcal/mol)

C1=C2C(=N[CH2:3][CH:2]2[Cl:1])C1>>C1=C2C(=N[CH:3]=[CH:2]2)C1.[ClH:1]
broken Cl1–C2, C3–H4; formed Cl1–H4
ΔE = 15.2 kcal/mol

C1=C2C(=NC[CH:2]2[Cl:1])[CH2:3]1>>C1=[CH:3]C2=NC[CH:2]=C12.[ClH:1]
broken Cl1–C2, C3–H4; formed Cl1–H4
ΔE = 18.4 kcal/mol

ClC1C2=[CH:2]CC2=N[CH2:1]1>>ClC1C2=C(C[CH2:2]2)N=[CH:1]1
broken C1–H3; formed C2–H3
ΔE = 0.0 kcal/mol

ClC1C[N:1]=C2C1=C[CH2:2]2>>ClC1C[NH:1]C2=[CH:2]C=C21
broken C2–H3; formed N1–H3
ΔE = 33.5 kcal/mol

ClC1[CH2:1]N=[C:2]2C[CH:3]=[C:4]12>>Cl[C@@H]1[CH:1]=N[C@:2]23C[C@H:3]2[C@H:4]13
broken C1–H5; formed C2–C3, C4–H5
ΔE = 7.5 kcal/mol